Computed reactions and barriers (gas phase, no zero-point energy; products apart; closed-shell steps only; machine-learned potential)

CC/C([SiH3])=C(/C)[NH:1]N=[S:2] → CC/C([SiH3])=C(C)\[N:1]=N\[SH:2] ([1,3] hydrogen shift): broken N1–H3; formed S2–H3; barrier 121 ± 3 kJ/mol   energy change +7 ± 3 kJ/mol

CC/C([SiH3])=C(\N[N:2]=[S:3])[CH3:1] → CC/C([SiH3])=C1\N[NH:2][S:3][CH2:1]1 (rearrangement): broken C1–H4; formed C1–S3, N2–H4; barrier 244 ± 9 kJ/mol   energy change -16 ± 3 kJ/mol

CC/C([SiH3])=[C:1](/[CH3:2])[NH:3]N=[S:4] → CCC([SiH3])=[C:1]=[CH2:2].N(=[NH:3])[SH:4] (fragmentation): broken C1–N3, C2–H5; formed S4–H5; barrier 288 ± 3 kJ/mol   energy change +162 ± 3 kJ/mol

C/C(=C(\[SiH3])[CH2:2][CH3:1])[NH:3]N=S → C/C(C([SiH3])=[CH2:2])=[N:3]\N=S.[CH4:1] (loss of methane): broken C1–C2, N3–H4; formed C1–H4; barrier 306 ± 3 kJ/mol   energy change +100 ± 3 kJ/mol

* * *

O=C(Cl)[CH:1]1[O:2][C:3]1=O → O=C(Cl)[CH:1]=[O:2].[O+]#[C-:3] (retro-[2+1] cycloaddition): broken C1–C3, O2–C3; barrier 119 ± 2 kJ/mol   energy change -47 ± 2 kJ/mol

O=[C:1]([Cl:2])[CH:3]1[O:4][C:5]1=O → O=[C:1]=[CH:3][Cl:2].O=[C:5]=[O:4] (loss of carbon dioxide): broken C1–Cl2, C3–O4, C3–C5; formed Cl2–C3; barrier 126 ± 2 kJ/mol   energy change -88 ± 2 kJ/mol

Cl[C:2](=[O:1])[CH:3]1C(=[O:5])[O:4]1 → Cl[C@:2]12[O:1][C@H:3]1C(=[O:4])[O:5]2 (rearrangement): broken C3–O4; formed O1–C3, C2–O5; barrier 231 ± 2 kJ/mol   energy change +103 ± 2 kJ/mol

O=C1O[CH:2]1C(Cl)=[O:1] → O=C1O/[C:2]1=C(\Cl)[OH:1] ([1,3] hydrogen shift): broken C2–H3; formed O1–H3; barrier 301 ± 2 kJ/mol   energy change +117 ± 2 kJ/mol

* * *

C[C@@H]1SC[C@@H:3]1[S:2][NH:1]C → CC1SC[C:3]1=[S:2].C[NH2:1] (loss of methylamine): broken N1–S2, C3–H4; formed N1–H4; barrier 231 ± 2 kJ/mol   energy change +35 ± 2 kJ/mol

CNS[C@H]1C[S:1][C@H:2]1[CH3:3] → CNSC(C[SH:1])[CH:2]=[CH2:3] (rearrangement): broken S1–C2, C3–H4; formed S1–H4; barrier 231 ± 9 kJ/mol   energy change +17 ± 2 kJ/mol

CN[S:1][C@H:2]1C[S:3][C@H:4]1C → CN[S:1][S:3]C/[CH:2]=[CH:4]/C (rearrangement): broken S1–C2, S3–C4; formed S1–S3; barrier 241 ± 9 kJ/mol   energy change -32 ± 2 kJ/mol

CNS[C@H:1]1C[S:2][C@H]1C → CNS[C-:1]1C[SH+:2]C1C (hydrogen shift): broken C1–H3; formed S2–H3; barrier 329 ± 2 kJ/mol   energy change +324 ± 2 kJ/mol

CNS[C@H]1C[S:1][C@H:2]1[CH3:3] → CNSC1C[S:1][CH2:3][CH2:2]1 (rearrangement): broken S1–C2, C3–H4; formed S1–C3, C2–H4; barrier 344 ± 3 kJ/mol   energy change -60 ± 2 kJ/mol